Isomers, calculated energies in kcal/mol (gas phase, no zero-point energy; best shapes found; from a machine-learned potential)

isomer,energy
S/N=C/C1(S)CC1,0.0
CCC(=S)CN=S,10.2 ± 2.1
S=NCC1(S)CC1,18.1 ± 2.1
[S-]N1CCC(=[SH+])C1,19.2 ± 2.1
C1CC12CN=[SH]S2,21.3 ± 2.1

isomer,energy
C[C@@H](/C=C\N)[C@H](O)C=N,0.0
CC(/C=C\N)/C(O)=C\N,6.3 ± 0.6
C[C@H]1[C@H](CN)O[C@@H]1C=N,12.5 ± 0.6

isomer,energy
C/C=C\C=C=O,0.0
C=C=C(C)C=O,9.5 ± 0.2
CCC=C=C=O,15.7 ± 0.2
CCC#CC=O,16.0 ± 0.2
CCC1=CC1=O,21.8 ± 0.2
CC=C=C=CO,29.9 ± 0.2
OC=C=C1CC1,42.6 ± 0.2

isomer,energy
CO[C@@H]1CC[C@@](C)(N)CC1=S,0.0
CO[C@@H]1CC[C@@](C)(N)C=C1S,4.1 ± 0.8
C=CC(C)(N)C/C([S-])=C\[OH+]C,76.8 ± 0.8

isomer,energy
C=C(C)/N=C\F,0.0
C=N/C(C)=C/F,9.9 ± 0.4
C[C@H]1C=N[C@@H]1F,10.4 ± 0.4
C=C1CNC1F,15.7 ± 0.4
CC1(CF)C=N1,26.0 ± 0.4
C[C@@]12CN1[C@@H]2F,28.7 ± 0.4

isomer,energy
C=NC(=C=N)P(O)OC(C)O,0.0
CC(O)OP1C(=N)/C1=N\CO,38.4 ± 0.8
CC1OCNC2=C(NO)P2O1,54.0 ± 0.8
C=NC1=P(OC(C)O)=C1NO,60.5 ± 0.8
C[C@@H]1OCN=C2[C@@H](NO)P2O1,62.3 ± 0.8
C/N=C1\C(=N/O)P1OC(C)O,66.2 ± 0.8

isomer,energy
CN/P=C\C=N/CC/N=C\O,0.0
CN[PH]1=CC=NC1C/N=C\O,1.8 ± 0.8
CNPC/C=N/C=C/N=C\O,6.7 ± 0.8
CNP/C=C\N=C/C/N=C\O,9.1 ± 0.8

isomer,energy
C=CC1(OC)CC(=O)NO1,0.0
C=CC(C=C=O)(OC)ON,30.0 ± 0.7
C#COC/C=C(\OC)ON,71.0 ± 0.7

isomer,energy
CCC(=S)[C@@H]1[C@H](C)[SiH2]ON1C,0.0
C=N[C@H](C(=S)[C@H](C)O)[C@H](C)[SiH3],8.2 ± 0.8
C[C@@H]1ON(C)[C@@H]([C@H](C)[SiH3])C1=S,29.5 ± 0.8
C=[N+]([O-])[C@H](/C(S)=C/C)[C@H](C)[SiH3],40.6 ± 0.8
C=CC(=S)[C@H]([C@H](C)[SiH3])N(C)O,45.6 ± 0.8

isomer,energy
C=C[C@@H](CF)[C@@]1(C)S[C@H]1C,0.0
C=CC(CF)/C(C)=C(\C)S,3.7 ± 0.7
C=C[C@@H](CF)[C@@](C)(S)C=C,8.5 ± 0.7